Isomers by computed energy, kcal/mol (gas phase, no zero-point energy; best shapes found; ±0.8 kcal/mol)

CNNC(=O)C(O)OC  0.0
C/N=N/[C@@H](O)[C@H](O)OC  15.7
CNN/C(O)=C(\O)OC  28.1

C=C1SCC(Br)C1(C#N)C#N  0.0
C=C(Br)C(C#N)(C#N)C(C)=S  20.7
C=C(S)C(C#N)(C#N)C(=C)Br  23.9
CC(=S)C1(C#N)C(=N)C=C1Br  28.5